[1,6] hydrogen shift, calculated barrier and reaction energy (electronic energies, gas phase; closed-shell steps only)

(barrier, reaction energy; kcal/mol)
C=CN/N=C(\O)C(C)(N)Br>>C/C=[NH+]/N=C(\[O-])C(C)(N)Br  33.6 ± 0.7  -4.3 ± 0.7
C=C(C)N(C#CC)NC>>C=C=[C-][N+](NC)=C(C)C  67.8 ± 0.7  +29.5 ± 0.6
C#CO/C(F)=C(\N)C[SiH3]>>C=[C-]/[O+]=C(F)\C(N)=C\[SiH3]  56.0 ± 0.6  +36.3 ± 2.1
COC1=C(C)N=C=CC1>>COC1=CC[C]N=C1C  44.9 ± 0.7  +11.4 ± 2.1